Isomers by computed energy, kcal/mol (gas phase, electronic energies; best shapes found; from a machine-learned potential, ±0.6 kcal/mol)

isomer,energy
CN1CCNC1,0
C/N=C/N(C)C,0
C/C=N\CNC,6
C=NCN(C)C,13
[CH]NCN(C)C,48

isomer,energy
C1=CC(c2cccs2)C=CO1,0
C=C/C(=C\C=O)c1cccs1,2
C1=CC2/C=C\O/C=C\C=C\1S2,41
C=C=CC(=S)C1C=COC=C1,45

isomer,energy
CC/C=C/N=C/C(C)=O,0
C=CC/C=N/CC(C)=O,6
C[C@@H]1C=N[C@@H](C2CC2)O1,9
CC(=O)C/N=C/C1CC1,10
C/C(O)=C\N=C\C1CC1,16
C=C(O)C/N=C/C1CC1,20
CC(=O)CNC=C1CC1,26

isomer,energy
C=N/C(=N\C)C(=O)F,0
C=N/C([NH+]=C)=C(\[O-])F,10
C=N/C([NH+]=C)=C(/[O-])F,11
C=NC(N=C)=C(O)F,17
CN1C2=NCOC21F,75

isomer,energy
CP(C)/C=N\CC(F)F,0
CP(C)/C=N\C(F)CF,5
CP(C)/C=[NH+]\[CH-]C(F)F,26
CP(C)#CNCC(F)F,33

isomer,energy
COP(=O)(CCCCF)OC,0
COP1(F)(OC)CCCCO1,8
COP1(O)(OC)CCCC1F,34
COP(O)(=CCCCF)OC,44
COP1(O)(OC)CC1CCF,62

isomer,energy
C1=CC(Cc2ccccc2)C=CO1,0
C=C/C(=C\C=O)Cc1ccccc1,4
C1=C[C@@H]2[C@H](CO1)[C@H]2c1ccccc1,10

isomer,energy
C[C@@H]1NC[C@](C)(N)O1,0
C/C=N\CC(C)(N)O,7
CC(=N)CNC(C)O,7
C=CNCC(C)(N)O,10
C=C(N)CNC(C)O,13
C=COC(C)(N)CN,20

isomer,energy
CC1CC/C(=C2\C=CC=[O+]2)C1,0
C[C+]1CCC(c2ccco2)C1,22
C=C(C)CC/C=C1/C=CC=[O+]1,24
C[C@@H]1C[CH+][C@@H](c2ccco2)C1,47
C[C@@]12CC[C@@H](C1)C1=[O+][C@@H]2C=C1,57

isomer,energy
C[C+]1CCC(B(O)O)C1,0
C[C@@H]1CC[CH+][C@H]1B(O)O,3
C[C@@H]1C[CH+][C@@H](B(O)O)C1,4
OB(O)C1C[CH+]CCC1,7
CC1CC[C+](B(O)O)C1,9
C[C@@]12CC[C@@H]1B(O)[OH+]C2,19